Computed activation energies (gas phase, no zero-point energy; relative to separate molecules; closed-shell steps only; ±4 kJ/mol)

reactant: C=C=C=CSS.CB/C=N/OC
product: C=C/C(=C\SS)B(C)/C=N/OC
barrier: 31 kJ/mol

reactant: C=C=C=CSS.CB/C=N/OC
product: C#C/C(=C\SS)[BH-](C)/C=[NH+]/OC
barrier: 70 kJ/mol

reactant: C=C=C=CSS.CB/C=N/OC
product: CO[N+]1=C[BH-](C)C(SS)C#CC1
barrier: 107 kJ/mol

* * *

reactant: C#CC/C=C/C([O-])CC#N
product: C#CC/C=C/CC=O.[C-]#N
barrier: 244 kJ/mol